Calculated barriers (gas phase, no zero-point energy; closed-shell steps only)

product, barrier (kcal/mol)

Reactions of C[Si](C)(C)CC(=O)C(=O)CCCO
C[Si](C)(C)/C=C(\O)C(=O)CCCO	66.2 ± 0.9
C=O.CCC(=O)C(=O)C[Si](C)(C)C	97.8 ± 0.9

---

Reactions of CN(C)CC(=O)C(=O)CCF
C=[N+](C)C/C(O)=C(\[O-])CCF	41.2 ± 0.8
CN(C)CC(=O)/C(O)=C/CF	71.0 ± 0.8
CN(C)/C=C(\O)C(=O)CCF	76.6 ± 0.8

---

Reactions of C[Si](C)(C)CC(=O)C(=O)COC(F)(F)F
C[Si](C)(C)CC(=O)/C(O)=C/OC(F)(F)F	80.3 ± 1.1
C.C=[Si](C)CC(=O)C(=O)COC(F)(F)F	98.7 ± 1.1

---

Reactions of O=C(CCO)C(=O)Cc1ccc(Cl)cc1
O=C1CCOC1(O)Cc1ccc(Cl)cc1	40.1 ± 1.1

---

Reactions of N#CCC(=O)C(=O)CS
N#CCC(=O)C1(O)CS1	42.4 ± 0.6
N#C/C=C1/OC1(O)CS	49.8 ± 0.6
N=C1CC(=O)C(=O)CS1	60.1 ± 0.7
N#C/C=C(\O)C(=O)CS	70.3 ± 0.6
N=C1CC(=O)/C(=C/S)O1	70.8 ± 0.7
C=S.N#CCC(=O)C=O	72.9 ± 0.7
N=C=CC(=O)C(=O)CS	81.4 ± 0.6

---

Reactions of O=C(CC1CCC1)C(=O)CC1CO1
O=C(/C=C/CO)C(=O)CC1CCC1	53.4 ± 0.5
[CH2-]/[O+]=C\CC(=O)C(=O)CC1CCC1	61.6 ± 2.1
CC(=O)CC(=O)C(=O)CC1CCC1	62.0 ± 2.1
O=CCCC(=O)C(=O)CC1CCC1	65.2 ± 2.1
O=C(CC1CO1)/C(O)=C/C1CCC1	75.9 ± 0.5